Computed reactions and their energies (gas phase, no zero-point energy; products apart; closed-shell steps only; ±0.9 kcal/mol)

CCCC#CC(Br)C(C)(C)C
  CCCC(Br)=C=CC(C)(C)C   ΔE = +0.5 kcal/mol
  Br.CCC=C=C=CC(C)(C)C   ΔE = +27.1 kcal/mol
  C=C.C=C=CC(Br)C(C)(C)C   ΔE = +28.0 kcal/mol
  C=C(C)C.CCCC=C=CBr   ΔE = +28.1 kcal/mol


CC(=O)[C@H]1C=C[C@@H](c2cccs2)C=C1
  CC(=O)C1=C[C@@H]2[C@H](C1)[C@@H]2c1cccs1   ΔE = +5.7 kcal/mol


Nc1ccc(C2C=CCC=C2)cc1
  Nc1ccc(C2=C[C@@H]3C[C@@H]3C2)cc1   ΔE = +7.0 kcal/mol
  Nc1ccc([C@@H]2[C@@H]3C=CC[C@@H]32)cc1   ΔE = +11.4 kcal/mol
  NC1=C[C@@H]2C3=C[C@H]1[C@H]1CC=C[C@@H]3[C@H]12   ΔE = +64.5 kcal/mol